Calculated start, saddle point and product (gas phase, no zero-point energy; from a machine-learned potential, ±0.8 kcal/mol)

CC(C#N)(/C=C/N)C(=O)CF → CC(C#N)(CC=N)C(=O)CF ([1,3] hydrogen shift)

Start (Å)
C 0.745 0.942 -1.928
C 0.334 0.587 -0.497
C -0.376 1.735 0.081
N -0.930 2.666 0.482
C -0.518 -0.665 -0.479
C -1.626 -0.819 0.255
N -2.362 -1.984 0.353
C 1.596 0.263 0.329
O 2.665 0.079 -0.199
C 1.502 0.056 1.831
F 0.269 0.364 2.355
H 1.394 1.814 -1.940
H -0.146 1.145 -2.517
H 1.287 0.106 -2.364
H -0.142 -1.471 -1.098
H -1.981 -0.010 0.878
H -2.206 -2.669 -0.367
H -3.335 -1.862 0.570
H 2.255 0.683 2.306
H 1.721 -0.990 2.040

Saddle point (Å), 63.3 kcal/mol above the start
C 0.849 0.810 -1.977
C 0.330 0.557 -0.562
C -0.246 1.804 -0.034
N -0.724 2.780 0.363
C -0.706 -0.571 -0.561
C -1.798 -0.634 0.388
N -1.987 -1.897 0.630
C 1.495 0.101 0.328
O 2.588 -0.142 -0.120
C 1.280 -0.115 1.815
F -0.002 0.187 2.229
H 1.648 1.547 -1.976
H 0.032 1.164 -2.601
H 1.240 -0.121 -2.382
H -1.092 -0.752 -1.563
H -2.393 0.163 0.825
H -0.957 -2.044 -0.115
H -2.875 -2.232 1.002
H 1.977 0.522 2.355
H 1.487 -1.159 2.045

Product (Å), 0.7 kcal/mol from the start
C 0.991 0.801 -1.905
C 0.259 0.507 -0.593
C -0.408 1.740 -0.155
N -0.946 2.731 0.103
C -0.789 -0.610 -0.837
C -1.663 -0.933 0.335
N -1.547 -2.057 0.920
C 1.278 -0.009 0.442
O 2.346 -0.437 0.083
C 0.953 -0.085 1.921
F -0.221 0.552 2.255
H 1.767 1.548 -1.755
H 0.279 1.172 -2.640
H 1.456 -0.109 -2.275
H -1.412 -0.281 -1.672
H -2.373 -0.165 0.645
H -0.255 -1.511 -1.134
H -2.208 -2.124 1.692
H 1.772 0.374 2.472
H 0.870 -1.138 2.188

Bond lengths, start to saddle to product (Å; atoms in order): N7–H17 1.01, 1.28, 2.49; C5–H17 2.62, 1.56, 1.09